Calculated relative energies of isomers, kcal/mol (electronic energies, gas phase; best shapes found; from a machine-learned potential, ±0.6 kcal/mol)

| isomer | energy |
|---|---|
| COCC/C=C\C=C=O | 0 |
| COC/C=C\C=C/C=O | 1 |
| C=C/C=C\C(C=O)OC | 3 |
| COCC=C=C/C=C\O | 19 |

| isomer | energy |
|---|---|
| O=C1C=C[C@@]1(F)[Si@@H](O)Cl | 0 |
| O=C=C(F)[SiH](O)/C=C\Cl | 37 |
| O=C1[C@@H](Cl)[C@H]2[Si@H](O)[C@@]12F | 50 |

| isomer | energy |
|---|---|
| C=C(C)/C(CF)=C(\C)F | 0 |
| C=C(F)C(CF)=C(C)C | 2 |
| CC1=C(CF)C(C)(F)C1 | 2 |
| C=C(C)[C@@]1(CF)C[C@@H]1F | 12 |

| isomer | energy |
|---|---|
| CC1NOC(=O)CP1 | 0 |
| CC1PC=C([O-])[NH+]1O | 20 |
| CC(NO)PC=C=O | 26 |
| CC(NO)/P=C/C=O | 30 |